Calculated relative energies of isomers, kcal/mol (gas phase, no zero-point energy; best shapes found; from a machine-learned potential)

CC(F)C(=N)Cl  0
CC/C(Cl)=N/F  41 ± 1
C/C=C(/Cl)NF  55 ± 1

C=CC(=C)N=C1CCC1  0
C1=C(N=C2CCC2)CC1  9 ± 1
C1=C(N2[C@H]3CC[C@H]32)CC1  32 ± 1

O=C1NC(=O)[C@H](C(F)F)[C@@H]1F  0
O=C=NC(=O)C(F)CC(F)F  11 ± 1
O=C1N=C(O)[C@H](C(F)F)[C@@H]1F  15 ± 1

CC1CNSN1  0
C/C(CN)=N/S  1 ± 2
CC(CN)N=S  19 ± 2
C[C@H]1[C@@H](N)N1S  19 ± 2